Computed reactions, easiest found (gas phase, no zero-point energy; products apart; closed-shell steps only; from a machine-learned potential, ±1.1 kcal/mol)

# NCCOS(=O)(=O)c1ccccc1

| product | barrier (kcal/mol) | reaction energy (kcal/mol) |
|---|---|---|
| C=CN.O=S(=O)(O)c1ccccc1 | 48 | +13 |
| O=S1(O)=C2C=CC=CC2NCCO1 | 67 | +64 |
| O=S1(=O)OCCN[C@H]2C=CC=C[C@@H]21 | 69 | +25 |

# COS(=O)(=O)c1cccc(S(C)(=O)=O)c1

| product | barrier (kcal/mol) | reaction energy (kcal/mol) |
|---|---|---|
| C=S(=O)(O)c1cccc(S(=O)(=O)OC)c1 | 64 | +48 |
| C=O.CS(=O)(=O)C1=CC=CC(=S(=O)=O)C1 | 70 | +64 |
| CS(=O)(=O)C1=CC=CC2=S(=O)(O)OCC12 | 94 | +54 |

# O=S(=O)(OCOC(F)(F)F)c1ccccc1

| product | barrier (kcal/mol) | reaction energy (kcal/mol) |
|---|---|---|
| O=S1(O)=C2C=CC=CC2C(OC(F)(F)F)O1 | 98 | +61 |
| O=S(=O)=C1C=CC(OCOC(F)(F)F)C=C1 | 98 | +53 |